Calculated reaction energies (gas phase, electronic energies; products apart; closed-shell steps only; machine-learned potential, ±2 kJ/mol)

reaction, reaction energy (kJ/mol)
O=C1CCC2=C1C2C(=O)S>>O=C1C=C(C2OC2=S)CC1,-142
O=C1CCC2=C1C2C(=O)S>>O=C1CCC=C1C1SC1=O,-215
O=C1CCC2=C1C2C(=O)S>>O=C1CCC2=C1C2C(O)=S,+8
O=C1CCC2=C1C2C(=O)S>>O=C1S[C@@]2(O)CCC3=C2[C@H]13,-5
O=C1CCC2=C1C2C(=O)S>>O[C@@]12CCC3=C1[C@H]3C(=S)O2,+50
O=C1CCC2=C1C2C(=O)S>>O=C(S)/C=C1\C=CCC1=O,-251
C=C(O)C(N)C(C)C>>CC(=O)C(N)C(C)C,-41
C=C(O)C(N)C(C)C>>C/C(O)=C/N.C=CC,+92
C=C(O)C(N)C(C)C>>CC(C)[C@@H]1N[C@@]1(C)O,+44
C=C(O)C(N)C(C)C>>CC(C)[C@@]1(O)C[C@@H]1N,+43
C=C(O)C(N)C(C)C>>C#CC(N)C(C)C.O,+136
C=C(O)C(N)C(C)C>>C=C=C(N)C(C)C.O,+121
C=C(O)C(N)C(C)C>>C=C=O.CC(C)CN,+85
OC1(Cl)CCC=N1>>Cl.OC1=NC=CC1,+48
OC1(Cl)CCC=N1>>OC1=NC(Cl)CC1,-32
OC1(Cl)CCC=N1>>Cl.O=C1CCC=N1,+22
OC1(Cl)CCC=N1>>N=CCCC(=O)Cl,+5
OC1(Cl)CCC=N1>>ClC1=NC=CC1.O,+73
OC1(Cl)CCC=N1>>C=C/N=C(/O)CCl,+64
CC(N)(N)CCF>>C=C.CC(=N)N.F,+98
CC(N)(N)CCF>>C=CC(C)(N)N.F,+58
CC(N)(N)CCF>>C/C(N)=C\CF.N,+62
CC(N)(N)CCF>>C/C(N)=C/CF.N,+55
CC(N)(N)CCF>>C=C(N)CCF.N,+69
CC(N)(N)CCF>>CC1(N)CCN1.F,+80
CC(N)(N)CCF>>CC(=N)N.CCF,+32